Computed reactions and barriers (gas phase, no zero-point energy; products in contact; ±0.3 kcal/mol)

reactant: O=[S:2]([CH2:1][SiH3:4])[O-:3]
product: O=[S:2]=[CH2:1].[O-:3][SiH3:4]
bonds: broken C1-Si4, S2-O3; formed O3-Si4
barrier: 13.7 kcal/mol
reaction energy: 10.6 kcal/mol

reactant: O=S([CH2:1][SiH3])[O-:2]
product: [O-]/S(=[CH:1]\[SiH3])[OH:2]
bonds: broken C1-H3; formed O2-H3
barrier: 39.6 kcal/mol
reaction energy: 24.9 kcal/mol

reactant: O=S([CH2:1][SiH3])[O-:2]
product: [O-]/S(=[CH:1]/[SiH3])[OH:2]
bonds: broken C1-H3; formed O2-H3
barrier: 40.1 kcal/mol
reaction energy: 25.4 kcal/mol

reactant: C([CH2:1][SiH3:3])=[S:2]
product: C(=[CH2:1])[S:2][SiH3:3]
bonds: broken C1-Si3; formed S2-Si3
barrier: 31.5 kcal/mol
reaction energy: -10.1 kcal/mol

reactant: C([SiH3:1])[CH:2]=[S:3]
product: C1[SiH2:1][CH:2]1[SH:3]
bonds: broken Si1-H4; formed Si1-C2, S3-H4
barrier: 46.2 kcal/mol
reaction energy: 11.9 kcal/mol

reactant: C([CH:1]=[S:2])[SiH3:3]
product: C1[CH2:1][S:2][SiH2:3]1
bonds: broken Si3-H4; formed C1-H4, S2-Si3
barrier: 51.9 kcal/mol
reaction energy: -23.9 kcal/mol

reactant: [SiH3][CH2:1]C=[S:2]
product: [SiH3]/[CH:1]=C\[SH:2]
bonds: broken C1-H3; formed S2-H3
barrier: 54.5 kcal/mol
reaction energy: 2.7 kcal/mol

reactant: [SiH3][CH2:1]C=[S:2]
product: [SiH3]/[CH:1]=C/[SH:2]
bonds: broken C1-H3; formed S2-H3
barrier: 56.5 kcal/mol
reaction energy: 1.2 kcal/mol